Lowest calculated barriers found (gas phase, no zero-point energy; products apart, ions in contact; closed-shell steps only; machine-learned potential)

Start: BC(=C)/C(CO)=C(\C)S

| product | barrier (kJ/mol) | reaction energy (kJ/mol) |
|---|---|---|
| BC(=C)C(=C)C(C)=S.O | 128 ± 3 | 35 ± 3 |
| C=C1B[C@@]1(CO)[C@@H](C)S | 136 ± 3 | 91 ± 3 |
| BC1=C(CO)C(C)(S)C1 | 155 ± 3 | 16 ± 3 |
| BC(=C)C(CO)C(C)=S | 197 ± 3 | -9 ± 3 |

Start: CC[C@@]1(C)CC[C@H]1CCl

| product | barrier (kJ/mol) | reaction energy (kJ/mol) |
|---|---|---|
| C/C=C(\C)CCCCCl | 272 ± 9 | -14 ± 3 |
| C=C(C)CC.C=CCCl | 276 ± 9 | 94 ± 3 |
| CC[C@@]1(C)CCC[C@@H]1Cl | 284 ± 3 | -78 ± 3 |
| C=C.CC/C(C)=C\CCl | 295 ± 9 | 98 ± 3 |

Start: [SiH3]OSOC1CCCO1

| product | barrier (kJ/mol) | reaction energy (kJ/mol) |
|---|---|---|
| O=S(O[SiH3])C1CCCO1 | 199 ± 3 | -31 ± 3 |
| C1=COCC1.OSO[SiH3] | 207 ± 3 | 91 ± 3 |
| O=CCCCOSO[SiH3] | 239 ± 3 | 23 ± 3 |
| O[SiH2]SOC1CCCO1 | 300 ± 3 | -157 ± 3 |
| C=CCC(O)OSO[SiH3] | 356 ± 3 | 42 ± 3 |
| CCCC(=O)OSO[SiH3] | 375 ± 9 | -61 ± 3 |

Start: CC(N)C=C=C=N

| product | barrier (kJ/mol) | reaction energy (kJ/mol) |
|---|---|---|
| C#CC=N.CC=N | 216 ± 2 | 67 ± 2 |
| C#CC=N.C=CN | 240 ± 2 | 80 ± 2 |
| C[C@@H]1N[C@H]1C=C=N | 241 ± 2 | -8 ± 2 |
| CC([NH3+])C#C[C-]=N | 261 ± 2 | 248 ± 2 |
| CC(N)/C=C\C#N | 292 ± 2 | -164 ± 2 |
| NC#C[C@@H]1C[C@@H]1N | 347 ± 2 | 30 ± 2 |

Start: C=C1O[C@@H]1[C@](N)([SiH3])CO

| product | barrier (kJ/mol) | reaction energy (kJ/mol) |
|---|---|---|
| C=CC(=O)C(N)([SiH3])CO | 248 ± 9 | -138 ± 3 |
| C=C1O[C@@H]1[C@H](N)[SiH3].C=O | 364 ± 3 | 92 ± 3 |

Start: CC1N=CC=C1N1CS1

| product | barrier (kJ/mol) | reaction energy (kJ/mol) |
|---|---|---|
| CC1=NC=CC1N1CS1 | 127 ± 3 | 13 ± 3 |
| Cc1[nH]ccc1N1CS1 | 159 ± 3 | -56 ± 3 |
| CC1(N2CS2)C=CN=C1 | 190 ± 3 | 26 ± 3 |
| CC1C2=NCSN1C=C2 | 201 ± 9 | 112 ± 3 |
| Cn1ccc(N2CS2)c1 | 237 ± 3 | -22 ± 3 |

Start: CC(=O)/C(N)=N\N

| product | barrier (kJ/mol) | reaction energy (kJ/mol) |
|---|---|---|
| C/C(O)=C(\N)N=N | 59 ± 2 | 45 ± 2 |
| CC(=O)C(=N)NN | 211 ± 2 | -1 ± 2 |
| CC1(O)NN=C1N | 217 ± 2 | 64 ± 2 |
| CC1(O)N/C1=N/N | 233 ± 2 | 159 ± 2 |
| C=C(O)/C(N)=N\N | 297 ± 2 | 31 ± 2 |

Start: CO[C@@H](C)O[C@@](C)(S)CC=O

| product | barrier (kJ/mol) | reaction energy (kJ/mol) |
|---|---|---|
| CC(=S)CC=O.COC(C)O | 173 ± 3 | 44 ± 3 |
| CC=O.COC(C)OC(C)=S | 327 ± 3 | 19 ± 3 |

Start: C=CC1C[N+](=O)O1

| product | barrier (kJ/mol) | reaction energy (kJ/mol) |
|---|---|---|
| C=C=CC[N+](=O)O | 172 ± 2 | 41 ± 2 |
| C=COC=C.N#[O+] | 200 ± 9 | -21 ± 2 |
| C=CC(=O)C=[N+]=O.[H][H] | 358 ± 2 | 79 ± 2 |

Start: COC1=N[C@@H](C=S)C[C@]1(N)Cl

| product | barrier (kJ/mol) | reaction energy (kJ/mol) |
|---|---|---|
| COC1=NC(C=S)CC1=N.Cl | 101 ± 3 | 63 ± 3 |
| COC1=C(N)CC(C=S)=N1.Cl | 123 ± 4 | 69 ± 3 |
| COC1=[N+]=C(C[S-])CC1(N)Cl | 217 ± 3 | 197 ± 9 |
| COC1=N[C@H]2CSN[C@]1(Cl)C2 | 339 ± 3 | 4 ± 3 |
| C=S.CO[C@]12N=CC[C@@]1(Cl)N2 | 380 ± 9 | 228 ± 3 |

Start: C=C(CP)C(=S)C(C)(C)O

| product | barrier (kJ/mol) | reaction energy (kJ/mol) |
|---|---|---|
| CC(C)(O)C(=S)C1(C)CP1 | 189 ± 9 | -24 ± 3 |
| C=C(C)C(=S)C(=C)CP.O | 297 ± 3 | 51 ± 3 |
| C.C=C(CP)C(=S)C(C)=O | 383 ± 3 | 42 ± 3 |

Start: COC(C)(C)[C@@H]1C[C@H]1CO

| product | barrier (kJ/mol) | reaction energy (kJ/mol) |
|---|---|---|
| COC(C)(C)CCC1CO1 | 308 ± 2 | 18 ± 2 |
| C=C(CCO)C(C)(C)OC | 309 ± 9 | -25 ± 2 |